[R]C#N with pyridine ([4+2] cycloaddition): calculated barriers for 8 substituents R (electronic energies, gas phase; relative to separate molecules; lowest routes found; machine-learned potential, ±0.8 kcal/mol)

R = 2-furyl: N#Cc1ccco1.c1ccncc1 → C1=C[C@@H]2N=C[C@H]1N=C2c1ccco1

barrier, reaction energy (kcal/mol)
R = trifluoromethyl, 33, 6
R = fluoro, 34, -4
R = acetoxy, 38, 2
R = chloro, 38, 7
R = amino, 39, 7
R = 2-furyl, 39, 12
R = cyanomethyl, 39, 11
R = aminomethyl, 41, 16